Easiest reactions found, calculated (gas phase, electronic energies; products apart; machine-learned potential, ±3 kJ/mol)

{
  "reactant": "CSC(Cl)CCCC(C)=O",
  "reactions_kj_mol": [
    {
      "product": "CS/C=C\\CCC(C)=O.Cl",
      "barrier": 172,
      "reaction_energy": 72,
      "type": "loss of hydrogen chloride"
    },
    {
      "product": "CSC(Cl)CC/C=C(/C)O",
      "barrier": 305,
      "reaction_energy": 45,
      "type": "[1,3] hydrogen shift"
    },
    {
      "product": "CC(=O)CCCC=S.CCl",
      "barrier": 349,
      "reaction_energy": 95,
      "type": "loss of chloromethane"
    },
    {
      "product": "C.CSC(Cl)CCC=C=O",
      "barrier": 372,
      "reaction_energy": 109,
      "type": "loss of methane"
    },
    {
      "product": "CS[C@H](Cl)[C@H]1CC[C@]1(C)O",
      "barrier": 385,
      "reaction_energy": 70
    }
  ]
}